Calculated start, saddle point and product (gas phase, electronic energies; machine-learned potential, ±1.6 kcal/mol)

C=C/C=C(\c1ccncc1)C1CC1 → C1=CC(C2CC2)=C2C=CN=CC2C1 (ring closure (ring of 6))

26
reactant, positions in Å
C 0.61 -2.33 2.15
C -0.18 -1.15 2.61
C -0.24 -1.59 1.17
C 0.33 -0.71 0.12
C 1.63 -0.77 -0.24
C -0.65 0.22 -0.51
C -0.78 0.31 -1.89
C -1.74 1.16 -2.43
N -2.57 1.91 -1.69
C -2.45 1.80 -0.37
C -1.52 0.98 0.27
C 2.37 0.13 -1.13
C 2.23 1.46 -1.20
H 1.68 -2.22 2.10
H 0.27 -3.31 2.45
H -1.05 -1.31 3.23
H 0.37 -0.24 2.82
H -1.16 -2.08 0.88
H 2.22 -1.56 0.20
H -0.14 -0.27 -2.54
H -1.85 1.24 -3.50
H -3.12 2.41 0.22
H -1.48 0.94 1.34
H 3.14 -0.34 -1.74
H 1.51 1.98 -0.59
H 2.84 2.05 -1.87

26
transition state, 50.3 kcal/mol above the reactant
C 0.65 -2.42 2.24
C -0.12 -1.24 2.74
C -0.23 -1.67 1.28
C 0.32 -0.79 0.23
C 1.63 -0.79 -0.17
C -0.60 0.17 -0.41
C -0.33 0.52 -1.81
C -1.24 1.47 -2.38
N -2.09 2.22 -1.69
C -2.22 1.96 -0.39
C -1.51 0.93 0.27
C 2.13 0.12 -1.15
C 1.36 1.24 -1.58
H 1.72 -2.31 2.14
H 0.32 -3.40 2.54
H -0.98 -1.41 3.37
H 0.43 -0.33 2.93
H -1.17 -2.14 1.03
H 2.29 -1.56 0.20
H -0.05 -0.30 -2.46
H -1.20 1.65 -3.45
H -2.93 2.57 0.15
H -1.68 0.75 1.33
H 2.99 -0.19 -1.73
H 1.08 1.97 -0.83
H 1.68 1.71 -2.51

26
product, 3.8 kcal/mol relative to the reactant
C 0.89 -1.66 2.55
C -0.31 -0.77 2.73
C -0.15 -1.56 1.46
C 0.21 -0.87 0.19
C 1.41 -1.31 -0.51
C -0.55 0.12 -0.36
C -0.16 0.67 -1.71
C -0.80 2.01 -1.97
N -1.83 2.47 -1.38
C -2.39 1.68 -0.35
C -1.79 0.61 0.19
C 1.97 -0.58 -1.50
C 1.35 0.72 -1.91
H 1.84 -1.18 2.37
H 0.94 -2.57 3.12
H -1.07 -1.08 3.43
H -0.15 0.30 2.67
H -0.79 -2.42 1.36
H 1.89 -2.22 -0.18
H -0.57 -0.02 -2.47
H -0.35 2.63 -2.74
H -3.33 2.05 0.03
H -2.23 0.12 1.04
H 2.90 -0.89 -1.95
H 1.77 1.53 -1.30
H 1.58 0.96 -2.95

Bond lengths, start to saddle to product (Å; atoms in order): C7–C13 3.29, 1.85, 1.52